Loss of hydrogen cyanide: 6 computed examples (gas phase, no zero-point energy; products apart; closed-shell steps only)

barrier, reaction energy in kcal/mol
- C=NC/C(F)=N/C → C#N.C=C(F)NC: 49.4 ± 0.5, 7.5 ± 0.5
- C=NO/C(CC)=N/C → C#N.CCC(=O)NC: 26.8 ± 0.6, -47.5 ± 0.6
- C=NCC=C=O → C#N.C=CC=O: 49.9 ± 0.5, -0.3 ± 0.4
- C/N=C(C=N)\C=C\N → C#N.CN=C=CCN: 61.6 ± 0.6, 27.5 ± 0.6
- CC(C#CC(C)(F)F)C=N → C#N.CCC#CC(C)(F)F: 102.0 ± 2.1, 7.7 ± 0.7
- C=NC1(Br)C=CC1(C)C → C#N.CC1(C)CC=C1Br: 54.9 ± 0.6, 2.0 ± 0.6